Calculated reactions (electronic energies, gas phase; relative to the pair in contact)

reactant: C=CCC1=CC1.[C-]#N
product: C#N.C=C[CH-]C1=CC1
barrier: 51 ± 3 kJ/mol

reactant: C=CCC1=CC1.[C-]#N
product: C=CCC1(C#N)[CH-]C1
barrier: 77 ± 2 kJ/mol

reactant: C=CCC1=CC1.[C-]#N
product: N#CC[CH-]CC1=CC1
barrier: 114 ± 2 kJ/mol

reactant: C=CCC1=CC1.[C-]#N
product: [CH2-]C(C#N)CC1=CC1
barrier: 121 ± 2 kJ/mol

reactant: CP(C)C1=CC1.[C-]#N
product: CP(C)[C-]1CC1C#N
barrier: 55 ± 2 kJ/mol

reactant: CP(C)C1=CC1.[C-]#N
product: CP(C)C1(C#N)[CH-]C1
barrier: 71 ± 2 kJ/mol

reactant: CP(C)C1=CC1.[C-]#N
product: C#N.CP(C)C1=[C-]C1
barrier: 72 ± 2 kJ/mol

reactant: CP(C)C1=CC1.[C-]#N
product: CP(C)/[C-]=C/CC#N
barrier: 117 ± 2 kJ/mol

reactant: CP(C)C1=CC1.[C-]#N
product: C=C([CH-]C#N)P(C)C
barrier: 154 ± 2 kJ/mol

reactant: CP(C)C1=CC1.[C-]#N
product: CC#N.C[P-]C1=CC1
barrier: 176 ± 2 kJ/mol

reactant: CP(C)C1=CC1.[C-]#N
product: CP(C)C1([C-]=N)C=C1
barrier: 237 ± 2 kJ/mol

reactant: FC(F)(F)OC1=CC1.[C-]#N
product: N#CC1C[C-]1OC(F)(F)F
barrier: 56 ± 3 kJ/mol

reactant: FC(F)(F)OC1=CC1.[C-]#N
product: N#CC1(OC(F)(F)F)[CH-]C1
barrier: 60 ± 3 kJ/mol

reactant: FC(F)(F)OC1=CC1.[C-]#N
product: N#CC/C=[C-]/OC(F)(F)F
barrier: 101 ± 3 kJ/mol

reactant: FC(F)(F)OC1=CC1.[C-]#N
product: C=C([CH-]C#N)OC(F)(F)F
barrier: 113 ± 3 kJ/mol

reactant: FC(F)(F)OC1=CC1.[C-]#N
product: C#CCC#N.[O-]C(F)(F)F
barrier: 184 ± 3 kJ/mol

reactant: FC(F)(F)OC1=CC1.[C-]#N
product: C=C[C-](C#N)OC(F)(F)F
barrier: 199 ± 3 kJ/mol

reactant: OCCC1=CC1.[CH2-]C#N
product: CC#N.[O-]CCC1=CC1
barrier: 13 ± 3 kJ/mol

reactant: OCCC1=CC1.[CH2-]C#N
product: N#CCC/C=[C-]/CCO
barrier: 133 ± 3 kJ/mol

reactant: OCCC1=CC1.[CH2-]C#N
product: C#C[N-][C@H]1C[C@@H]1CCO
barrier: 161 ± 3 kJ/mol

reactant: ClCC1=CC1.[CH2-]C#N
product: C=C1CC1CC#N.[Cl-]
barrier: 17 ± 2 kJ/mol

reactant: ClCC1=CC1.[CH2-]C#N
product: CC#N.ClCC1=[C-]C1
barrier: 40 ± 2 kJ/mol

reactant: ClCC1=CC1.[CH2-]C#N
product: [CH-]=C(CCl)CCC#N
barrier: 152 ± 2 kJ/mol

reactant: C1=CC1.[CH2-]C#N
product: N#CCC1[CH-]C1
barrier: 38 ± 2 kJ/mol

reactant: C1=CC1.[CH2-]C#N
product: [CH-]=CCCC#N
barrier: 113 ± 2 kJ/mol

reactant: C1=CC1.[CH2-]C#N
product: [CH2-]/C=C/CC#N
barrier: 129 ± 2 kJ/mol

reactant: FC1=CC1.[CH2-]C#N
product: N#CCC1(F)[CH-]C1
barrier: 25 ± 2 kJ/mol

reactant: FC1=CC1.[CH2-]C#N
product: CC#N.FC1=[C-]C1
barrier: 27 ± 2 kJ/mol

reactant: FC1=CC1.[CH2-]C#N
product: [CH-]=C(F)CCC#N
barrier: 97 ± 2 kJ/mol

reactant: FC1=CC1.[CH2-]C#N
product: N#CCC/C=[C-]/F
barrier: 99 ± 2 kJ/mol

reactant: C1=C(C2CCC2)C1.[CH2-]C#N
product: N#CCC1(C2CCC2)[CH-]C1
barrier: 47 ± 3 kJ/mol

reactant: C1=C(C2CCC2)C1.[CH2-]C#N
product: CC#N.[C-]1=C(C2CCC2)C1
barrier: 52 ± 3 kJ/mol

reactant: C1=C(C2CCC2)C1.[CH2-]C#N
product: C1=C([C-]2CCC2)C1.CC#N
barrier: 57 ± 3 kJ/mol

reactant: C1=C(C2CCC2)C1.[CH2-]C#N
product: C1=C(C2[CH-]CC2)C1.CC#N
barrier: 119 ± 3 kJ/mol

reactant: C1=C(C2CCC2)C1.[CH2-]C#N
product: [CH-]=C(CCC#N)C1CCC1
barrier: 168 ± 9 kJ/mol

reactant: C1=C(C2CCC2)C1.[CH2-]C#N
product: [CH2-]C(CCCC#N)C1=CC1
barrier: 289 ± 3 kJ/mol

reactant: CC(=O)OC1=CC1.[CH2-]C#N
product: CC(=O)CC#N.[O-]C1=CC1
barrier: 6 ± 3 kJ/mol

reactant: CC(=O)OC1=CC1.[CH2-]C#N
product: CC(=O)O/[C-]=C/CCC#N
barrier: 96 ± 3 kJ/mol

reactant: CC(=O)OC1=CC1.[CH2-]C#N
product: C[C-](OCC#N)OC1=CC1
barrier: 178 ± 3 kJ/mol

reactant: C#CCC1=CC1.[CH2-]C#N
product: C#CCC1(CC#N)[CH-]C1
barrier: 41 ± 3 kJ/mol

reactant: C#CCC1=CC1.[CH2-]C#N
product: C#CC[C-]1CC1CC#N
barrier: 44 ± 3 kJ/mol

reactant: C#CCC1=CC1.[CH2-]C#N
product: [CH-]=C(CC#N)CC1=CC1
barrier: 66 ± 3 kJ/mol

reactant: C#CCC1=CC1.[CH2-]C#N
product: C#CCC(=[CH-])CCC#N
barrier: 104 ± 3 kJ/mol

reactant: C1=C(c2ccccc2)C1.O=P([O-])(O)O
product: C=C(COP(=O)([O-])O)c1ccccc1
barrier: 166 ± 4 kJ/mol

reactant: C1=C(c2ccccc2)C1.O=P([O-])(O)O
product: [CH2-]/C=C(/OP(=O)(O)O)c1ccccc1
barrier: 185 ± 9 kJ/mol

reactant: C=C(C)C1=CC1.O=P([O-])(O)O
product: C=C(C)C(=C)COP(=O)([O-])O
barrier: 160 ± 3 kJ/mol

reactant: C=C(C)C1=CC1.O=P([O-])(O)O
product: C=C(C)/C(=C\[CH2-])OP(=O)(O)O
barrier: 172 ± 3 kJ/mol

reactant: C=C(C)C1=CC1.O=P([O-])(O)O
product: [CH-]=C(COP(=O)(O)O)C(=C)C
barrier: 183 ± 3 kJ/mol